Isomers, calculated energies in kJ/mol (gas phase, electronic energies; best shapes found; from a machine-learned potential, ±2 kJ/mol)

O[Si@@H]1OC[C@H](S)O1 < CO[SiH](O)OC=S < CO[SiH](O)SC=O
0, 15, 51